Computed barriers for different R in [R]CC(=O)SC with phosphine (gas phase, electronic energies; relative to separate molecules; closed-shell steps only; lowest routes found)

R = isopropyl: CSC(=O)CC(C)C.P → CC(C)CC(=O)P.CS

barrier, kcal/mol
CCCC(=O)SC.P → CCCC(=O)P.CS: 56.5 ± 0.6
CSC(=O)Cc1ccncc1.P → CS.O=C(P)Cc1ccncc1: 57.0 ± 0.9
CSC(=O)CC(C)C.P → CC(C)CC(=O)P.CS: 57.0 ± 0.8
CSC(C)=O.P → CC(=O)P.CS: 57.4 ± 0.5
CSC(=O)CCC(C)=O.P → CC(=O)CCC(=O)P.CS: 57.7 ± 0.8
CSC(=O)CCC#N.P → CS.N#CCCC(=O)P: 58.2 ± 0.8
CSC(=O)CC1CO1.P → CS.O=C(P)CC1CO1: 58.7 ± 0.8
CSC(=O)CCF.P → CS.O=C(P)CCF: 59.7 ± 0.8